Lowest calculated barriers found (gas phase, electronic energies; reactants and products apart; closed-shell steps only)

# CC#CC(C)(CCC)OC

| product | reaction energy (kJ/mol) | barrier (kJ/mol) |
|---|---|---|
| C=O.CC=C=C(C)CCC | 48 ± 2 | 209 ± 2 |
| CC#C/C(C)=C/CC.CO | 60 ± 2 | 292 ± 2 |
| C=C=C=C(C)CCC.CO | 105 ± 2 | 308 ± 2 |
| CCCC(=C=C(C)C)OC | -12 ± 2 | 339 ± 9 |
| CCCC(C)(OC)C1=CC1 | 94 ± 2 | 345 ± 2 |

---

# NC(SCCl)C(=O)C1CC1

| product | reaction energy (kJ/mol) | barrier (kJ/mol) |
|---|---|---|
| N=CC(=O)C1CC1.SCCl | 93 ± 3 | 182 ± 3 |
| O[C@]1(C2CC2)N[C@@H]1SCCl | 102 ± 3 | 261 ± 3 |
| N/C(SCCl)=C(/O)C1CC1 | 46 ± 3 | 286 ± 3 |
| CC/C=C1\O[C@H](Cl)S[C@@H]1N | -20 ± 3 | 317 ± 9 |

---

# CC(F)C=O.N/C=C(\F)NO

| product | reaction energy (kJ/mol) | barrier (kJ/mol) |
|---|---|---|
| C[C@H](F)[C@H](O)[C@@H](N)/C(F)=N/O | -128 ± 3 | 60 ± 3 |
| C[C@H](F)[C@@H](O)O[C@@H](N)C(=N)F | -264 ± 3 | 73 ± 3 |
| C[C@H](F)[C@H](O)[C@](F)(C=N)NO | -93 ± 3 | 121 ± 3 |
| C[C@H](F)[C@H](O)N/C=C(\F)NO | -68 ± 3 | 121 ± 3 |
| C[C@H](F)[C@H](O)ON/C(F)=C/N | -69 ± 3 | 135 ± 3 |
| C[C@H](F)[C@@H](O)N(O)/C(F)=C/N | -68 ± 3 | 140 ± 3 |

---

# C=C(O)C(=O)Br.C=CSC(N)O

| product | reaction energy (kJ/mol) | barrier (kJ/mol) |
|---|---|---|
| C[C@H](CC(=O)C(=O)Br)S[C@@H](N)O | -124 ± 4 | 117 ± 4 |
| N[C@H](O)S[C@H]1COC(Br)=C(O)C1 | -50 ± 4 | 131 ± 4 |

---

# COCC1(C)OC1(C)C

| product | reaction energy (kJ/mol) | barrier (kJ/mol) |
|---|---|---|
| COCC(=O)C(C)(C)C | -73 ± 2 | 236 ± 9 |
| COCC(C)(C)C(C)=O | -90 ± 2 | 237 ± 9 |
| C=C(C)C(C)(O)COC | -32 ± 2 | 245 ± 2 |
| C=C(COC)C(C)(C)O | -32 ± 2 | 254 ± 2 |
| CO/C=C(\C)C(C)(C)O | -43 ± 2 | 257 ± 2 |
| CO/C=C(/C)C(C)(C)O | -44 ± 2 | 275 ± 2 |

---

# CN1CNC=C1S

| product | reaction energy (kJ/mol) | barrier (kJ/mol) |
|---|---|---|
| C[NH+]1CNC=C1[S-] | 48 ± 2 | 140 ± 2 |
| CN1CNCC1=S | -95 ± 2 | 186 ± 2 |
| C[NH+]1CN=C[C-]1S | 99 ± 2 | 236 ± 2 |
| C=NC/C(S)=N/C | 1 ± 2 | 278 ± 2 |

---

# C=CCOC(O)C(=N)N

| product | reaction energy (kJ/mol) | barrier (kJ/mol) |
|---|---|---|
| C=CCO.N=C(N)C=O | 61 ± 3 | 194 ± 3 |
| NC1(N)CC=COC1O | -55 ± 3 | 235 ± 3 |
| N=C1NCCCOC1O | -42 ± 3 | 250 ± 3 |
| C=CCOC(O)C#N.N | 77 ± 3 | 287 ± 3 |
| N=C(N)C1OCCCO1 | -44 ± 3 | 313 ± 3 |

---

# CO[C@](N)(O)O[C@H](N)O

| product | reaction energy (kJ/mol) | barrier (kJ/mol) |
|---|---|---|
| COC(N)=O.NC(O)O | -30 ± 3 | 127 ± 3 |
| CO.N=C(O)OC(N)O | 62 ± 3 | 229 ± 3 |
| COC(N)(O)OC=N.O | 47 ± 3 | 249 ± 3 |